Calculated reaction path (electronic energies, gas phase; ±3 kJ/mol)

C=CC/C(C)=C(/Cl)C=C → C[C@@]12C[C@@H]1CCC=C2Cl

Start (Å)
C 2.58 0.74 0.87
C 1.50 0.08 1.28
C 0.10 0.46 0.91
C -0.61 -0.67 0.19
C -0.97 -1.84 1.06
C -0.86 -0.62 -1.12
Cl -1.57 -1.98 -1.96
C -0.57 0.48 -2.06
C -1.05 1.71 -1.95
H 3.58 0.44 1.15
H 2.49 1.61 0.23
H 1.64 -0.79 1.92
H -0.47 0.69 1.81
H 0.13 1.35 0.30
H -0.10 -2.19 1.62
H -1.72 -1.54 1.79
H -1.36 -2.68 0.49
H 0.03 0.21 -2.92
H -0.81 2.47 -2.69
H -1.70 1.99 -1.13

Saddle point (Å), 129 kJ/mol above the start
C 1.72 1.14 0.00
C 1.07 0.32 0.93
C -0.38 0.54 1.21
C -0.82 -0.63 0.36
C -1.23 -1.81 1.19
C -0.71 -0.71 -1.03
Cl -1.26 -2.19 -1.80
C -0.07 0.16 -1.91
C 0.46 1.39 -1.52
H 2.68 0.82 -0.37
H 1.65 2.21 0.17
H 1.47 -0.66 1.16
H -0.68 0.37 2.24
H -0.73 1.51 0.90
H -0.49 -1.96 1.98
H -2.18 -1.58 1.69
H -1.34 -2.73 0.63
H 0.21 -0.26 -2.87
H 1.05 1.93 -2.25
H -0.16 2.04 -0.92

Product (Å), -77 kJ/mol from the start
C 1.47 1.00 -0.16
C 0.67 0.26 0.88
C -0.75 0.60 1.20
C -0.44 -0.66 0.43
C -0.59 -1.98 1.14
C -0.72 -0.61 -1.03
Cl -1.81 -1.82 -1.65
C -0.25 0.32 -1.86
C 0.64 1.42 -1.37
H 2.27 0.34 -0.50
H 1.95 1.88 0.29
H 1.25 -0.12 1.71
H -1.09 0.49 2.22
H -1.23 1.40 0.65
H -0.29 -1.87 2.19
H -1.62 -2.33 1.12
H 0.03 -2.75 0.69
H -0.56 0.31 -2.89
H 1.30 1.75 -2.17
H 0.03 2.30 -1.11

Bond lengths, start to saddle to product (Å; atoms in order): C1–C9 4.70, 1.99, 1.53; C2–C4 2.49, 2.19, 1.51


C=C=CC1N=C(CC)CS1 → C#C/C=C/N=C(/CC)CS

Start (Å)
C 3.18 -3.55 -0.18
C 2.40 -2.62 0.29
C 1.59 -1.69 0.73
C 0.43 -1.18 -0.07
N 0.46 0.26 -0.17
C -0.62 0.84 0.18
C -0.75 2.33 0.12
C -1.82 2.80 -0.87
C -1.80 0.01 0.64
S -1.16 -1.67 0.73
H 4.07 -3.31 -0.73
H 2.95 -4.60 -0.01
H 1.72 -1.27 1.72
H 0.47 -1.60 -1.07
H 0.22 2.74 -0.14
H -1.01 2.69 1.12
H -1.58 2.45 -1.88
H -2.80 2.42 -0.61
H -1.87 3.88 -0.90
H -2.62 0.09 -0.08
H -2.15 0.35 1.61

Saddle point (Å), 231 kJ/mol above the start
C 2.06 -3.25 0.19
C 2.65 -2.13 0.30
C 2.41 -0.78 0.34
C 1.51 -0.36 -0.63
N 0.80 0.80 -0.51
C -0.31 0.81 0.11
C -1.09 2.08 0.21
C -2.23 2.11 -0.80
C -0.92 -0.43 0.75
S -0.66 -2.00 -0.11
H 2.26 -4.28 -0.03
H 0.83 -2.80 0.27
H 2.59 -0.19 1.23
H 1.44 -0.89 -1.57
H -0.41 2.92 0.04
H -1.49 2.17 1.22
H -1.84 2.07 -1.82
H -2.91 1.27 -0.67
H -2.81 3.03 -0.70
H -2.00 -0.28 0.80
H -0.57 -0.48 1.79

Product (Å), 90 kJ/mol from the start
C 3.61 -3.22 0.47
C 2.94 -2.21 0.51
C 2.15 -1.03 0.59
C 1.49 -0.53 -0.46
N 0.78 0.66 -0.46
C -0.37 0.77 0.08
C -1.07 2.10 0.02
C -2.36 2.05 -0.80
C -1.11 -0.36 0.75
S -1.81 -1.55 -0.43
H 4.20 -4.10 0.43
H -0.64 -2.12 -0.77
H 2.11 -0.52 1.55
H 1.57 -1.01 -1.43
H -0.38 2.83 -0.40
H -1.31 2.41 1.05
H -2.15 1.75 -1.82
H -3.08 1.34 -0.39
H -2.83 3.03 -0.81
H -1.96 0.02 1.31
H -0.45 -0.90 1.44

Changing bonds at start, saddle and product (Å; atoms numbered as listed): C1–H12 1.08, 1.31, 4.56; C4–S10 1.85, 2.77, 3.45; S10–H12 5.10, 1.74, 1.34


C=c1oc(Br)cc1=C=O → O=C1CC2=C1C=C(Br)O2 (ring closure (ring of 4))

Start (Å)
C 0.55 -0.84 1.80
C 0.35 -0.43 0.54
O 1.14 -0.92 -0.50
C 0.70 -0.33 -1.66
Br 1.60 -0.84 -3.19
C -0.31 0.53 -1.49
C -0.60 0.51 -0.06
C -1.51 1.20 0.60
O -2.31 1.80 1.19
H 1.32 -1.55 2.03
H -0.07 -0.44 2.59
H -0.80 1.10 -2.26

Saddle point (Å), 132 kJ/mol above the start
C 0.22 -0.68 1.79
C 0.30 -0.48 0.39
O 1.14 -0.93 -0.57
C 0.66 -0.37 -1.75
Br 1.60 -0.80 -3.28
C -0.41 0.44 -1.58
C -0.59 0.42 -0.14
C -1.00 1.11 0.99
O -1.36 2.07 1.54
H 1.11 -0.85 2.38
H -0.70 -1.12 2.15
H -0.92 0.99 -2.34

Product (Å), 28 kJ/mol from the start
C 0.04 -0.37 1.76
C 0.35 -0.48 0.29
O 1.05 -1.12 -0.66
C 0.66 -0.47 -1.82
Br 1.44 -1.10 -3.37
C -0.23 0.53 -1.62
C -0.43 0.51 -0.19
C -0.89 0.80 1.20
O -1.63 1.56 1.75
H 0.84 -0.03 2.41
H -0.50 -1.20 2.21
H -0.65 1.16 -2.38

Changing bonds at start, saddle and product (Å; atoms numbered as listed): C1–C8 3.13, 2.30, 1.60